[1,3] shift of a group: 4 computed examples (gas phase, electronic energies; closed-shell steps only; machine-learned potential)

(barrier, reaction energy; kcal/mol)
- N#CC(=C=S)N1CC1C=O → N#CC1=NC(C=O)CC1=S: 41 ± 2, -42 ± 1
- C/C(=C/N)SC(C)ON → CC(=S)[C@@H](N)[C@H](C)ON: 48 ± 1, +2 ± 1
- O=C1OCC1[SiH3] → [SiH3]OC1=CCO1: 49 ± 1, +11 ± 1
- C=NOC1=C(OC)CCCC1 → C=NOC1(C)CCCCC1=O: 72 ± 1, -21 ± 1